Computed reactant, transition state and product (gas phase, no zero-point energy; ±3 kJ/mol)

C=C(C)NOC#CCC → CCC(=C=O)CC(C)=N ([3,3] sigmatropic shift)

20
reactant, positions in Å
C -0.470 2.133 1.733
C -1.455 1.337 1.324
C -2.341 0.530 2.221
N -1.661 1.249 -0.096
O -1.508 -0.189 -0.462
C -0.250 -0.438 -0.717
C 0.901 -0.724 -0.926
C 2.281 -1.103 -1.236
C 2.391 -1.882 -2.546
H 0.134 2.661 1.009
H -0.268 2.271 2.785
H -3.387 0.807 2.079
H -2.081 0.689 3.265
H -2.247 -0.530 1.991
H -2.655 1.346 -0.292
H 2.688 -1.697 -0.417
H 2.886 -0.197 -1.295
H 2.007 -1.291 -3.375
H 1.812 -2.801 -2.492
H 3.428 -2.140 -2.752

20
transition state, 11 kJ/mol above the reactant
C -0.271 1.811 1.007
C -1.497 1.268 0.918
C -2.113 0.398 1.970
N -2.131 1.412 -0.317
O -1.754 0.013 -1.185
C -0.521 -0.274 -1.057
C 0.653 -0.474 -0.811
C 2.062 -0.848 -0.685
C 2.508 -1.757 -1.831
H 0.113 2.400 0.189
H 0.330 1.696 1.898
H -3.122 0.732 2.215
H -1.519 0.401 2.881
H -2.180 -0.627 1.602
H -3.106 1.136 -0.237
H 2.228 -1.353 0.268
H 2.676 0.053 -0.677
H 2.389 -1.253 -2.787
H 1.909 -2.666 -1.852
H 3.554 -2.035 -1.709

20
product, -331 kJ/mol relative to the reactant
C 0.067 1.136 0.519
C -1.416 1.205 0.769
C -1.994 0.144 1.665
N -2.079 2.132 0.198
O -1.245 -0.967 -1.946
C -0.444 -0.493 -1.242
C 0.453 0.019 -0.427
C 1.887 -0.448 -0.484
C 2.138 -1.551 -1.500
H 0.398 2.100 0.130
H 0.586 0.956 1.466
H -3.079 0.204 1.698
H -1.601 0.264 2.677
H -1.702 -0.849 1.323
H -3.069 2.053 0.430
H 2.174 -0.792 0.514
H 2.524 0.413 -0.708
H 1.884 -1.219 -2.507
H 1.541 -2.434 -1.276
H 3.186 -1.844 -1.499

Changing bonds at start, saddle and product (Å; atoms numbered as listed): N4–O5 1.49, 1.69, 3.86; C1–C7 4.14, 3.06, 1.51


C=CCC(N)(Br)N=O → Br.C=CCC(=N)N=O (loss of hydrogen bromide)

15
reactant, positions in Å
C 0.472 0.489 2.244
C 0.964 0.047 1.088
C 0.641 0.665 -0.237
C -0.254 -0.216 -1.085
N -1.467 -0.515 -0.500
Br 0.851 -1.827 -1.678
N -0.397 0.407 -2.457
O -1.481 0.229 -2.942
H -0.184 1.348 2.283
H 0.724 0.011 3.180
H 1.620 -0.816 1.071
H 1.544 0.872 -0.808
H 0.102 1.604 -0.088
H -1.383 -0.906 0.425
H -2.093 -1.033 -1.098

15
transition state, 123 kJ/mol above the reactant
C 0.064 0.803 2.330
C 0.744 0.285 1.309
C 0.627 0.782 -0.100
C -0.178 -0.109 -0.972
N -0.947 -1.031 -0.542
Br 0.200 -2.386 -2.903
N -0.108 0.222 -2.410
O -1.224 0.581 -2.771
H -0.603 1.644 2.195
H 0.174 0.408 3.330
H 1.413 -0.553 1.467
H 1.599 0.873 -0.589
H 0.166 1.772 -0.144
H -1.027 -1.207 0.451
H -1.243 -1.723 -1.254

15
product, +65 kJ/mol relative to the reactant
C -0.411 0.721 2.381
C 0.507 0.639 1.422
C 0.298 1.116 0.020
C 0.134 -0.023 -0.947
N -0.093 -1.245 -0.706
Br -1.083 -3.687 -2.863
N 0.211 0.261 -2.397
O 0.427 1.428 -2.630
H -1.381 1.164 2.194
H -0.212 0.362 3.379
H 1.470 0.190 1.640
H 1.131 1.731 -0.320
H -0.592 1.746 -0.048
H -0.157 -1.414 0.298
H -0.589 -2.629 -2.026

Bond lengths, start to saddle to product (Å; atoms in order): C4–Br6 2.04, 3.01, 4.31; N5–H15 1.01, 1.04, 1.98; Br6–H15 3.10, 2.29, 1.44


CC(=O)c1ccc(CCO)cc1 → C=C1C=CC(C(C)=O)=CC1.C=O (loss of formaldehyde)

24
reactant, positions in Å
C -0.794 0.471 -0.747
C -0.358 -0.837 -0.956
C 0.210 -1.531 0.118
C 0.335 -0.936 1.362
C -0.099 0.376 1.565
C -0.665 1.074 0.500
C -0.430 -1.463 -2.319
C 0.869 -1.255 -3.095
O 1.139 0.113 -3.338
C 0.055 0.977 2.924
C -0.372 2.409 3.132
O 0.513 0.324 3.839
H -1.247 1.016 -1.566
H 0.548 -2.549 -0.027
H 0.765 -1.470 2.197
H -1.014 2.088 0.634
H -1.251 -1.027 -2.889
H -0.614 -2.536 -2.229
H 0.795 -1.722 -4.074
H 1.697 -1.725 -2.555
H 1.228 0.551 -2.487
H -1.437 2.521 2.928
H -0.167 2.687 4.161
H 0.165 3.073 2.455

24
transition state, 257 kJ/mol above the reactant
C -0.737 0.376 -0.918
C -0.560 -1.068 -0.973
C 0.035 -1.712 0.161
C 0.288 -1.027 1.304
C -0.027 0.373 1.429
C -0.557 1.033 0.370
C -0.659 -1.695 -2.204
C 1.078 -0.892 -2.955
O 1.102 0.360 -2.752
C 0.228 1.031 2.741
C -0.088 2.498 2.892
O 0.684 0.391 3.668
H -1.546 0.770 -1.528
H 0.253 -2.770 0.098
H 0.716 -1.518 2.166
H -0.818 2.081 0.445
H -1.306 -1.267 -2.957
H -0.481 -2.760 -2.272
H 0.800 -1.255 -3.947
H 1.754 -1.542 -2.390
H 0.213 0.643 -1.633
H -1.146 2.684 2.704
H 0.161 2.803 3.903
H 0.484 3.089 2.179

24
product, +195 kJ/mol relative to the reactant
C -0.700 0.476 -0.977
C -0.595 -1.029 -1.018
C 0.064 -1.677 0.107
C 0.318 -1.022 1.254
C -0.070 0.378 1.426
C -0.576 1.070 0.390
C -1.050 -1.741 -2.062
C 1.719 -0.861 -3.184
O 1.728 0.345 -3.197
C 0.123 0.986 2.770
C -0.266 2.427 2.988
O 0.598 0.326 3.675
H -1.622 0.805 -1.456
H 0.301 -2.730 0.015
H 0.775 -1.517 2.098
H -0.856 2.109 0.505
H -1.569 -1.270 -2.886
H -0.923 -2.815 -2.095
H 1.287 -1.446 -4.009
H 2.149 -1.435 -2.349
H 0.115 0.895 -1.583
H -1.318 2.587 2.755
H -0.081 2.680 4.026
H 0.321 3.081 2.344

Bond lengths, start to saddle to product (Å; atoms in order): C7–C8 1.53, 2.06, 3.11; O9–H21 0.96, 1.46, 2.35; C1–H21 2.67, 1.22, 1.10